Lowest calculated barriers found (electronic energies, gas phase; reactants and products apart; closed-shell steps only; machine-learned potential)

reactant: CP[C@@H]1CCN[C@@H]1N
product: CPC1C=NCC1.N
barrier: 54.2 ± 0.6 kcal/mol
reaction energy: 6.3 ± 0.6 kcal/mol

reactant: CP[C@@H]1CCN[C@@H]1N
product: CPC(C=N)CCN
barrier: 67.8 ± 0.6 kcal/mol
reaction energy: 9.3 ± 0.6 kcal/mol

reactant: CP[C@@H]1CCN[C@@H]1N
product: CPCCC/N=C/N
barrier: 73.0 ± 0.6 kcal/mol
reaction energy: 0.8 ± 0.6 kcal/mol

reactant: C#C/C(F)=C\N.C1=NPCO1
product: N=CC(F)=C=CC1NPCO1
barrier: 23.9 ± 0.8 kcal/mol
reaction energy: -13.3 ± 0.8 kcal/mol

reactant: C=C=CC(N)S.Cc1cn[nH]c1S
product: C=C[C@@H]([C@H](N)S)[C@@]1(C)C=NNC1=S
barrier: 18.3 ± 0.9 kcal/mol
reaction energy: -26.8 ± 0.9 kcal/mol

reactant: CC[C@@H](C)[C@](C)(C[SiH3])SC
product: C=C(C[SiH3])C(C)CC.CS
barrier: 59.6 ± 0.7 kcal/mol
reaction energy: 20.4 ± 0.7 kcal/mol

reactant: COC(O)C#CCSN
product: C=C=CC(O)OC.N=S
barrier: 43.6 ± 0.6 kcal/mol
reaction energy: 38.1 ± 2.1 kcal/mol

reactant: COC(O)C#CCSN
product: CO.NSCC#CC=O
barrier: 46.8 ± 0.6 kcal/mol
reaction energy: 14.3 ± 0.6 kcal/mol

reactant: COC(O)C#CCSN
product: C=O.NSCC=C=CO
barrier: 51.2 ± 0.6 kcal/mol
reaction energy: 14.2 ± 0.6 kcal/mol

reactant: COC(O)C#CCSN
product: COC1O/C1=C/CSN
barrier: 79.3 ± 0.6 kcal/mol
reaction energy: 6.0 ± 0.6 kcal/mol

reactant: CO[C@@]1(C)C[C@H](C)N(C)S1
product: C=N[C@@H](C)C[C@@](C)(S)OC
barrier: 64.3 ± 2.1 kcal/mol
reaction energy: 3.9 ± 0.7 kcal/mol

reactant: C=NC(CC)C(=C)S
product: C=C=S.CC/C=N/C
barrier: 50.0 ± 0.6 kcal/mol
reaction energy: 23.5 ± 0.6 kcal/mol

reactant: C=NC(CC)C(=C)S
product: CC[C@@H]1N2CC[C@@]12S
barrier: 53.4 ± 0.6 kcal/mol
reaction energy: 15.9 ± 0.6 kcal/mol

reactant: C=NC(CC)C(=C)S
product: C=C.C=C(S)/C=N/C
barrier: 57.1 ± 0.6 kcal/mol
reaction energy: 20.8 ± 0.6 kcal/mol

reactant: C=NC(CC)C(=C)S
product: C=C=S.C=[NH+][CH-]CC
barrier: 58.8 ± 0.6 kcal/mol
reaction energy: 55.8 ± 0.6 kcal/mol

reactant: C=NC(CC)C(=C)S
product: CCC1=NCCC1S
barrier: 70.7 ± 0.6 kcal/mol
reaction energy: -23.1 ± 0.6 kcal/mol

reactant: CC=C=NCF
product: C=NC#CC.F
barrier: 68.2 ± 0.5 kcal/mol
reaction energy: 23.0 ± 0.4 kcal/mol

reactant: CC=C=NCF
product: C=C/C=N/CF
barrier: 73.5 ± 0.4 kcal/mol
reaction energy: -10.3 ± 0.4 kcal/mol

reactant: CC=C=NCF
product: CC#C/N=C/F.[H][H]
barrier: 79.1 ± 0.4 kcal/mol
reaction energy: 38.6 ± 0.4 kcal/mol

reactant: CC=C=NCF
product: FCNC1=CC1
barrier: 99.4 ± 0.6 kcal/mol
reaction energy: 24.5 ± 0.4 kcal/mol

reactant: C=C1CNC(P)(S)C1=C
product: C=C1C[NH2+]C(P)([S-])C1=C
barrier: 28.9 ± 0.6 kcal/mol
reaction energy: 15.9 ± 0.6 kcal/mol

reactant: C=C1CNC(P)(S)C1=C
product: C=C1CN=C(P)C1=C.S
barrier: 30.8 ± 0.6 kcal/mol
reaction energy: 8.5 ± 0.6 kcal/mol

reactant: C=C1CNC(P)(S)C1=C
product: C=C1CNC(=P)C1=C.S
barrier: 33.6 ± 0.6 kcal/mol
reaction energy: 7.3 ± 0.6 kcal/mol

reactant: C=C1CNC(P)(S)C1=C
product: C=C1CNC(S)=C1CP
barrier: 38.1 ± 0.7 kcal/mol
reaction energy: -10.2 ± 0.6 kcal/mol

reactant: C=C1CNC(P)(S)C1=C
product: C=C1CNC(=S)C1=C.P
barrier: 41.1 ± 0.6 kcal/mol
reaction energy: -1.3 ± 0.6 kcal/mol

reactant: C=C1CNC(P)(S)C1=C
product: C=C1CN[C@@]2(P)S[C@@]12C
barrier: 46.0 ± 0.7 kcal/mol
reaction energy: -10.6 ± 0.6 kcal/mol

reactant: C=C1CNC(P)(S)C1=C
product: CC1=C2CSC2(P)NC1
barrier: 50.4 ± 2.1 kcal/mol
reaction energy: 2.0 ± 0.6 kcal/mol

reactant: C=C1CNC(P)(S)C1=C
product: PC1(S)NCC2=C1CC2
barrier: 57.0 ± 0.6 kcal/mol
reaction energy: 21.2 ± 0.6 kcal/mol

reactant: C=C1CNC(P)(S)C1=C
product: C=CC(=C)CNC(P)=S
barrier: 73.3 ± 0.7 kcal/mol
reaction energy: -4.0 ± 0.7 kcal/mol

reactant: C=C[C@@H](C)[C@](C)(Br)C=O
product: C/C=C/CO/C=C(\C)Br
barrier: 44.9 ± 0.6 kcal/mol
reaction energy: 18.2 ± 0.6 kcal/mol

reactant: C=C[C@@H](C)[C@](C)(Br)C=O
product: C/C=C/CO/C=C(/C)Br
barrier: 50.4 ± 0.6 kcal/mol
reaction energy: 18.1 ± 0.6 kcal/mol

reactant: C=C[C@@H](C)[C@](C)(Br)C=O
product: Br.C=CC(C)C(=C)C=O
barrier: 53.0 ± 0.6 kcal/mol
reaction energy: 19.2 ± 0.6 kcal/mol

reactant: C=C[C@@H](C)[C@](C)(Br)C=O
product: C/C=C/C.C=C(Br)C=O
barrier: 54.3 ± 0.6 kcal/mol
reaction energy: 24.7 ± 0.6 kcal/mol

reactant: C=C[C@@H](C)[C@](C)(Br)C=O
product: C/C=C\C.C=C(Br)C=O
barrier: 59.3 ± 0.6 kcal/mol
reaction energy: 25.8 ± 0.6 kcal/mol

reactant: C=C[C@@H](C)[C@](C)(Br)C=O
product: C[C@@H]1[C@H]2C[C@H](O2)[C@@]1(C)Br
barrier: 60.7 ± 2.1 kcal/mol
reaction energy: 8.7 ± 0.7 kcal/mol

reactant: C=C[C@@H](C)[C@](C)(Br)C=O
product: C=C/C(C)=C(/C)C(O)Br
barrier: 70.4 ± 2.1 kcal/mol
reaction energy: 5.1 ± 0.7 kcal/mol

reactant: C=C[C@@H](C)[C@](C)(Br)C=O
product: C/C=C\C.CC(Br)=C=O
barrier: 76.4 ± 2.1 kcal/mol
reaction energy: 29.9 ± 0.6 kcal/mol

reactant: C=C[C@@H](C)[C@](C)(Br)C=O
product: C/C=C/C.CC(Br)=C=O
barrier: 76.5 ± 2.1 kcal/mol
reaction energy: 28.8 ± 0.6 kcal/mol

reactant: C=NC1(N(C)C#CCN)CN1
product: C=NC(=N)CC(=C=NC)CN
barrier: 51.5 ± 0.8 kcal/mol
reaction energy: -36.1 ± 0.8 kcal/mol

reactant: C=NC1(N(C)C#CCN)CN1
product: C=NC(C=N)N(C)C#CCN
barrier: 63.2 ± 2.1 kcal/mol
reaction energy: -8.3 ± 0.8 kcal/mol

reactant: CCC(OC)SCF
product: CCCOC.FC=S
barrier: 71.9 ± 2.1 kcal/mol
reaction energy: 21.1 ± 0.6 kcal/mol

reactant: CCC(OC)SCF
product: CCC=S.COCF
barrier: 75.5 ± 0.6 kcal/mol
reaction energy: 17.3 ± 0.6 kcal/mol

reactant: CCC(OC)SCF
product: CCC=O.CSCF
barrier: 80.2 ± 0.6 kcal/mol
reaction energy: 5.0 ± 0.6 kcal/mol

reactant: CCC(OC)SCF
product: C.CCC(=O)SCF
barrier: 89.8 ± 2.1 kcal/mol
reaction energy: -10.0 ± 0.6 kcal/mol